Calculated relative energies of isomers, kcal/mol (electronic energies, gas phase; best shapes found; from a machine-learned potential, ±0.6 kcal/mol)

NC(=O)C(=O)CBr < N=C(Br)C(=O)CO < NC1(C(=O)Br)CO1 ≈ NC1(Br)OCC1=O
0, 23, 34, 34

---

FB(F)OCC(F)OC(F)(F)F < FCC(OB(F)F)OC(F)(F)F < F[B-](F)(F)[O+]1CC1OC(F)(F)F
0, 2, 15

---

C/N=C(/C=O)CC#N < C=NC(=C=NC)C=O < C=N/C(=C/O)C1=NC1 ≈ C/N=C(/C=O)C1=NC1 < C=N/C(C=O)=C1/CN1 < C=N[C]/C(C=O)=N\C < CN/C(C=O)=C1C=N/1
0, 29, 42, 42, 43, 49, 50

---

CN(C)c1cn[nH]n1 < CN(C)c1cnn[nH]1 < CN(C)C1C=NN=N1 < CN1CC12C=NNN2
0, 6, 31, 48